Retro-[2+1] cycloaddition, calculated (electronic energies, gas phase; products apart; ±0.3 kcal/mol)

(reaction energy; kcal/mol)
- N=C1OC1=N → N=C=O.[C-]#[NH+]: -24.4
- CCC1(O)SC1=O → CCC(O)=S.[C-]#[O+]: -12.0
- COC1(C)OC1=O → COC(C)=O.[C-]#[O+]: -28.7
- CCOC1=CC1=O → C#COCC.[C-]#[O+]: +5.9